C1=CC(c2ccncc2)CC1 with 6 partners: lowest calculated barriers found (gas phase, no zero-point energy; relative to separate molecules; closed-shell steps only; ±0.9 kcal/mol)

| partner | products | barrier (kcal/mol) | reaction energy (kcal/mol) |
|---|---|---|---|
| water | O[C@H]1CCC[C@H]1c1ccncc1 | 62.5 | -11.1 |
| phosphaethene | CP[C@H]1C=CC[C@H]1c1ccncc1 | 22.9 | -29.2 |
| ozone | C1=C[C@H]([C@]23C=CN=C[C@H]2OOO3)CC1 | 12.1 | -23.2 |
| hydrogen fluoride | F[C@H]1CC[C@@H](c2ccncc2)C1 | 43.8 | -13.9 |
| ethanol | CCO[C@H]1CC[C@@H](c2ccncc2)C1 | 56.2 | -15.5 |
| hydroxylamine | NO[C@H]1CCC[C@H]1c1ccncc1 | 52.7 | -16.0 |